Reactions found by calculation (gas phase, no zero-point energy; reactants and products apart; closed-shell steps only; machine-learned potential)

O=[C:1]=C1C[CH:2]=CN=N1>>O=[C:1]1C2=NN=C[CH:2]1C2
formed C1–C2
Ea = 186 ± 2 kJ/mol, ΔE 178 ± 3 kJ/mol

O=C=C1[CH2:1]C=CN=[N:2]1>>O=C=C1[CH:1]=CC=N[NH:2]1
broken C1–H3; formed N2–H3
Ea = 229 ± 3 kJ/mol, ΔE -4 ± 2 kJ/mol

O=C=C1[CH2:1][CH:2]=CN=[N:3]1>>O=C=C1[CH:1]2[CH2:2]C=N[N:3]12
broken C1–H4; formed C1–N3, C2–H4
Ea = 249 ± 2 kJ/mol, ΔE 97 ± 2 kJ/mol

O=C=C1CC=[CH:1][N:2]=N1>>O=C=C1CC=[C:1]=[NH+:2][N-]1
broken C1–H3; formed N2–H3
Ea = 338 ± 2 kJ/mol, ΔE 163 ± 2 kJ/mol

---

C=N[S:1][C@:2](C)(NC)[C@H](F)[SH:3]>>C/[NH+]=[C:2](\C)C(F)[S-:3].C=N[SH:1]
broken S1–C2, S3–H4; formed S1–H4
Ea = 120 ± 3 kJ/mol, ΔE 121 ± 3 kJ/mol

C=NS[C@](C)(NC)[C@H:1]([F:2])[SH:3]>>C=NSC(C)(NC)[CH:1]=[S:3].[FH:2]
broken C1–F2, S3–H4; formed F2–H4
Ea = 189 ± 3 kJ/mol, ΔE 40 ± 3 kJ/mol

---

C[C@@H]1N(O)C(Cl)=[N:3][C@@H:1]1[OH:2]>>CC(N(O)C(Cl)=[NH:3])[CH:1]=[O:2]
broken C1–N3, O2–H4; formed N3–H4
Ea = 204 ± 3 kJ/mol, ΔE 23 ± 3 kJ/mol

C[C@H]1[C@@H:1](O)N=C(Cl)[N:2]1[OH:3]>>CC1[C:1](O)=NC(Cl)=[N:2]1.[OH2:3]
broken C1–H4, N2–O3; formed O3–H4
Ea = 224 ± 3 kJ/mol, ΔE -156 ± 3 kJ/mol

C[C@@H:1]1N(O)C(Cl)=N[C@@H:2]1O>>C/[CH:1]=[N+](/O)[C-](Cl)/N=[CH:2]\O
broken C1–C2
Ea = 289 ± 3 kJ/mol, ΔE 175 ± 3 kJ/mol

C[C@H]1[C@@H](O)N=[C:1](Cl)[N:2]1[OH:3]>>C[C@@H]([C@@H](O)/N=[CH:1]/Cl)[N:2]=[O:3]
broken C1–N2, O3–H4; formed C1–H4
Ea = 467 ± 3 kJ/mol, ΔE 106 ± 3 kJ/mol

---

CC(C)=C(C)[C@:1]([C@@H](C)N)([CH3:2])[NH2:3]>>CC(C)=C(C)[C:1](C(C)N)=[CH2:2].[NH3:3]
broken C1–N3, C2–H4; formed N3–H4
Ea = 298 ± 3 kJ/mol, ΔE 38 ± 3 kJ/mol

CC(C)=C(C)[C@:1]([C@@H](C)N)([CH3:2])[NH2:3]>>CC(C)=C(C)[C:1](C(C)N)=[NH:3].[CH4:2]
broken C1–C2, N3–H4; formed C2–H4
Ea = 325 ± 9 kJ/mol, ΔE 22 ± 3 kJ/mol

CC(C)=C(C)[C@](C)(N)[C@@H:1]([CH3:2])[NH2:3]>>CC(C)=C(C)C(C)(N)[CH:1]=[NH:3].[CH4:2]
broken C1–C2, N3–H4; formed C2–H4
Ea = 346 ± 9 kJ/mol, ΔE 55 ± 3 kJ/mol

CC(C)=C(C)[C@:1](C)([NH2:2])[C@@H:3](C)N>>CC(C)=C(C)[C:1](C)=[NH:2].C[CH2:3]N
broken C1–C3, N2–H4; formed C3–H4
Ea = 408 ± 3 kJ/mol, ΔE 41 ± 3 kJ/mol

---

CC(CCF)[SH:1].C[C:2](=S)[CH:3]1CO1>>C1O[CH2:3]1.CC(CCF)[S:1][C:2](C)=S
broken S1–H4, C2–C3; formed S1–C2, H4–C3
Ea = 287 ± 4 kJ/mol, ΔE -10 ± 4 kJ/mol

---

C[C@H:1]1[S:2][C@H:3]2C[C@@H](F)[C@@H:4]12>>C/[CH:1]=[CH:4]\C(F)C[CH:3]=[S:2]
broken C1–S2, C3–C4
Ea = 217 ± 2 kJ/mol, ΔE -9 ± 2 kJ/mol

C[C@@H]1[C@@H]2[C@H](F)[CH2:3][C@@H:2]2[S:1]1>>C[C@H]([C@@H]1[C@H](F)[CH:3]=[CH:2]1)[SH:1]
broken S1–C2, C3–H4; formed S1–H4
Ea = 224 ± 9 kJ/mol, ΔE 18 ± 2 kJ/mol

C[C@H]1S[C@@H]2[C@H]1[C@H:2]([F:3])[CH2:1]2>>C[C@H]1S[C@@H]2[C@H]1[CH:2]=[CH:1]2.[FH:3]
broken C1–H4, C2–F3; formed F3–H4
Ea = 279 ± 2 kJ/mol, ΔE 61 ± 2 kJ/mol